Loss of hydrogen chloride, calculated barrier and reaction energy (gas phase, electronic energies; products apart; closed-shell steps only; ±0.6 kcal/mol)

barrier, reaction energy in kcal/mol
CC/C(N)=C(/C)NC(=N)Cl>>CC/C(N)=C(/C)N=C=N.Cl  32  +16
CC[C@H]1O[C@@H]1/N=C(/O)Cl>>CC[C@H]1O[C@@H]1N=C=O.Cl  28  -2
NN(S)C#CCC(Cl)(Br)Br>>Cl.NN(S)C#CC=C(Br)Br  58  +11
C=C(C)C(O)(Cl)CC>>C=C(C)/C(O)=C/C.Cl  35  +16
CCC(S)NCCl>>C=NC(S)CC.Cl  29  +19
C#CC[C@@H]1CC[C@@H](Cl)CC1>>C#CCC1CC=CCC1.Cl  62  +20
ClC[C@@H]1CC[C@@H](Cl)CC1>>Cl.ClCC1CC=CCC1  58  +20
CC/C(=C/NCl)C(C)=O>>CCc1cnoc1C.Cl  37  -2
CC1CC(=C=C(N)Cl)S1>>CC1CC(=C=C=N)S1.Cl  26  +16
N#C[C@@H]1CC[C@H](CCl)CC1>>C=C1CCC(C#N)CC1.Cl  66  +18
OCC[C@@H]1CC[C@@H](Cl)CC1>>Cl.OCCC1CC=CCC1  59  +20
CC[C@@H]1CC[C@@H](Cl)CC1>>CCC1CC=CCC1.Cl  58  +20
CO/C=C(/C)C(C)(O)Cl>>CO/C=C(/C)C(C)=O.Cl  24  +6
CCO/C(C)=C(\Cl)CN>>CCOC(C)=C=CN.Cl  74  +23